Isomers, calculated energies in kcal/mol (gas phase, no zero-point energy; best shapes found; from a machine-learned potential)

| isomer | energy |
|---|---|
| ONC1=NOCN1 | 0.0 |
| C=N/C(=N\O)NO | 10.4 ± 0.5 |
| C=N/C(N[O-])=[NH+]/O | 20.4 ± 0.5 |
| C/N=C(\N=O)NO | 22.6 ± 2.1 |

| isomer | energy |
|---|---|
| C1=CSCCC1 | 0.0 |
| C=C1CCCS1 | 0.3 ± 0.4 |
| C=CCC(C)=S | 16.7 ± 0.4 |
| C=C=CCCS | 33.4 ± 0.4 |
| CC1=[S+][CH-]CC1 | 38.0 ± 0.4 |

| isomer | energy |
|---|---|
| C=C/C(=C\C)N=C | 0.0 |
| C=CC1=NCC1C | 0.4 ± 0.5 |
| C=CC(C=C)=NC | 1.9 ± 0.5 |

| isomer | energy |
|---|---|
| CC(=N)C(C)(CO)CF | 0.0 |
| C[C@@]1(CF)COC[C@H]1N | 2.4 ± 0.6 |
| C=C(N)C(C)(CO)CF | 5.6 ± 0.6 |
| C[C@@]1(N)[C@H](F)[C@@]1(C)CO | 19.5 ± 0.6 |